Calculated reactions (gas phase, no zero-point energy; relative to separate molecules; closed-shell steps only; machine-learned potential, ±0.6 kcal/mol)

C=C1OCNC1=N
→ C=C1OCN=C1N: barrier 50.3 kcal/mol  ([1,3] hydrogen shift)
→ C=NC(=N)C(=C)O: barrier 55.3 kcal/mol
→ C=C(C#N)OCN: barrier 73.4 kcal/mol
→ Cc1oc[nH+]c1[NH-]: barrier 77.7 kcal/mol  ([1,4] hydrogen shift)
→ C1NC2=C(CN2)O1: barrier 86.0 kcal/mol  (ring closure (ring of 4))
→ C#CC(=N)NCO: barrier 88.2 kcal/mol
C#CC(C)=C=C(CN)CCC
→ C=C1C(C)=C1/C(=C/CC)CN: barrier 52.4 kcal/mol
C=C(CF)CCl.CC1(Br)C=N1
→ C[C@@]1(Br)N[C@@H]1C/C(=C/F)CCl: barrier 22.6 kcal/mol  (addition)
CCCNCC(C)=O
→ C=C(C)O.CCC=N: barrier 58.2 kcal/mol
→ C=C(O)CNCCC: barrier 69.5 kcal/mol  ([1,3] hydrogen shift)
→ C=CC.CC(=O)CN: barrier 74.7 kcal/mol  (loss of propene)
CC(C)/C=C1\C=CC=[O+]1
→ C[C+](C)Cc1ccco1: barrier 22.1 kcal/mol  ([1,2] hydrogen shift)
→ C[CH+]CCc1ccco1: barrier 39.0 kcal/mol
→ CC(C)C#C/C=C\C=[OH+]: barrier 59.2 kcal/mol
→ CC(C)=CC1=[O+]C=CC1: barrier 66.2 kcal/mol
CPN=C=C(Cl)CCl
→ C=C(Cl)/C(Cl)=N/PC: barrier 26.2 kcal/mol  ([1,3] shift of a group)
→ C=P.N#CC(Cl)CCl: barrier 35.9 kcal/mol
→ C/P=N/C=C(\Cl)CCl: barrier 48.9 kcal/mol  ([1,3] hydrogen shift)
→ C/P=N/C#CCCl.Cl: barrier 59.8 kcal/mol  (loss of hydrogen chloride)
→ C/P=N\C#CCCl.Cl: barrier 63.7 kcal/mol  (loss of hydrogen chloride)
CN(N)/C(Br)=C/O
→ C[N+](=N)[C-](Br)CO: barrier 43.9 kcal/mol  ([1,4] hydrogen shift)
→ CN1[NH2+]/C1=C/O.[Br-]: barrier 53.3 kcal/mol  (loss of bromide)
→ C=[N+](N)[C-](Br)CO: barrier 53.3 kcal/mol  ([1,4] hydrogen shift)
→ C/N=C(/Br)C=O.N: barrier 69.2 kcal/mol  (loss of ammonia)
→ C=N/C(Br)=C/O.N: barrier 72.5 kcal/mol  (loss of ammonia)
C=NCC/C(=C/Cl)CO
→ C=NCC(Cl)C(=C)CO: barrier 31.4 kcal/mol  ([3,3] sigmatropic shift)
→ CN1CC/C(=C\O)C1Cl: barrier 49.2 kcal/mol
→ CN1CC/C(=C/O)C1Cl: barrier 51.5 kcal/mol
→ C=NCCC1(CCl)CO1: barrier 73.0 kcal/mol
→ C=NCC/C=C(/Cl)CO: barrier 83.5 kcal/mol